Calculated reaction energies (gas phase, electronic energies; reactants and products apart; ±0.5 kcal/mol)

CO[CH:1]=[CH2:2].C[BH:3]C → CO[CH2:1][CH2:2][B:3](C)C (addition): broken B3-H4; formed C1-H4, C2-B3; energy change -29.9 kcal/mol

CO[CH:1]=[CH2:2].C[BH:3][CH3:4] → CO[CH:1]([CH2:2][BH:3]C)[CH3:4] (two become one): broken B3-C4; formed C1-C4, C2-B3; energy change -20.9 kcal/mol

COC=[CH2:1].C[BH:2]C → CO/C=[CH:1]/[B:2](C)C.[H:3][H:4] (exchange): broken C1-H3, B2-H4; formed C1-B2, H3-H4; energy change -5.5 kcal/mol

CO[CH:1]=[CH2:2].C[BH:4][CH3:3] → CO[CH:1]([CH2:2][CH3:3])[BH:4]C (two become one): broken C3-B4; formed C1-B4, C2-C3; energy change -15.4 kcal/mol

C=CO[CH3:1].C[BH:2]C → C=CO[CH2:1][B:2](C)C.[H:3][H:4] (exchange): broken C1-H3, B2-H4; formed C1-B2, H3-H4; energy change 2.0 kcal/mol

C=CO[CH3:1].C[BH:3][CH3:2] → C=CO[CH2:1][BH:3]C.[CH4:2] (exchange): broken C1-H4, C2-B3; formed C1-B3, H4-C2; energy change -1.9 kcal/mol